Isomers by computed energy, eV (gas phase, electronic energies; best shapes found; from a machine-learned potential)

| isomer | energy |
|---|---|
| CCC(C)(C=N)/C=C/Cl | 0.00 |
| C[C@@H]1[C@@H](CCl)[C@@]1(C)C=N | 0.08 ± 0.03 |
| CC[C@@]1(C)C=N[C@H]1CCl | 0.36 ± 0.03 |

---

| isomer | energy |
|---|---|
| C[C@@H]1C[C@H](F)[C@H]1F | 0.00 |
| C=CCC(F)CF | 0.11 ± 0.02 |
| FC[C@H]1C[C@H](F)C1 | 0.15 ± 0.02 |

---

| isomer | energy |
|---|---|
| C/C=C1\O[C@@H](C)[C@H](N)P1 | 0.00 |
| C/C=C(/P)O/C(C)=C/N | 0.91 ± 0.03 |
| C[C@@H]1[C@H](N)[C@]2(C)O[C@]12P | 1.17 ± 0.03 |

---

| isomer | energy |
|---|---|
| CC1(C)S[C@@]2(CS2)[C@H]1S | 0.00 |
| CC1(C)SC(CS)=C1S | 0.01 ± 0.03 |
| CC1(C)S[C@@]2(CS)S[C@@H]12 | 0.05 ± 0.03 |
| CC(C)=C(S)C(=S)CS | 0.12 ± 0.03 |
| C=C1SC(C)(C)C1(S)S | 0.18 ± 0.03 |
| C=C(C)C(S)C(=S)CS | 0.30 ± 0.03 |
| CC1(C)[S+]=C(CS)C1[S-] | 1.65 ± 0.09 |

---

| isomer | energy |
|---|---|
| OP1C=C2CCCN2C1 | 0.00 |
| C=C1CP2CN1C(C)O2 | 0.64 ± 0.03 |
| C=CN1CP(O)CC1=C | 0.71 ± 0.03 |
| C#CCP(O)C/N=C\C | 1.97 ± 0.03 |

---

| isomer | energy |
|---|---|
| C/C=C/C(=N)/C(C)=N/O | 0.00 |
| C/C=C/C(N)=C(\C)N=O | 0.33 ± 0.03 |
| C/C=C/C(=N)C(C)N=O | 0.79 ± 0.03 |